Calculated reaction energies (electronic energies, gas phase; products apart; closed-shell steps only; from a machine-learned potential, ±0.02 eV)

**C[C@]12C[C@H]1[C@H]2ON**

| product | reaction energy (eV) | kind |
|---|---|---|
| C[C@@H]1C[C@H]1[C]ON | 0.84 |  |
| C=C/C(C)=C/ON | -1.16 |  |
| C[C@]12C[C@H]1C2=O.N | -1.48 | loss of ammonia |